Isomers, calculated energies in kJ/mol (electronic energies, gas phase; best shapes found; from a machine-learned potential)

isomer,energy
C[C@@H]1OPC[C@H]1N(C)CO,0
C[C@@H]1OPC[C@@H]1N(C)CO,6 ± 3
CN1CO[C@@](C)(O)[C@@H]1CP,40 ± 3
CC(=O)C(CP)N(C)CO,68 ± 3

isomer,energy
[SiH3]O/C=C1\CCSC1,0
C/C=C1/CSC1O[SiH3],60 ± 2
CC1SC/C1=C/O[SiH3],62 ± 2

isomer,energy
C=NSC(C)(Cl)/C(Cl)=C\N=N,0
C=NSC(C)(Cl)C(Cl)=C=NN,19 ± 3
C=NS[C@@](C)(Cl)[C@H](Cl)C#[N+][NH-],56 ± 3

isomer,energy
CSC(=S)Cl,0
[CH2-][S+]1SC1Cl,172 ± 2
C=[S+][C-](S)Cl,182 ± 1